Calculated barriers (electronic energies, gas phase; relative to separate molecules; ±0.9 kcal/mol)

reactant: C/C(O)=C\N=O.COC(N)PBr
product: CO[C@@H](N)P(Br)[C@@](C)(O)CN=O
barrier: 32.8 kcal/mol